Ring closure (ring of 4): 6 computed examples (gas phase, electronic energies; closed-shell steps only)

(barrier, reaction energy; kJ/mol)
- C/C=C1/OC=NC1=O → CC1OC2=C1OC=N2: 329 ± 2, 251 ± 2
- C=CC(=C)C=C=C(F)Cl → C=CC1=C/C(=C(/F)Cl)C1: 133 ± 3, -52 ± 3
- C=CC1=C=C(C)CCC1 → CC1=C2CC=C2CCC1: 84 ± 2, -106 ± 2
- C=C1N=C(C)COC1=O → CC1=NC2=C(OC1)OC2: 279 ± 3, 214 ± 3
- COCCC(=C=S)C(=O)N=S → COCCC1=C(N=S)OC1=S: 124 ± 9, 85 ± 9
- C=C/C(N)=C(\Cl)C(C)=C=O → C=CC1(N)C(=O)C(C)=C1Cl: 135 ± 3, 4 ± 3